Lowest calculated barriers found (electronic energies, gas phase; reactants and products apart; machine-learned potential)

{"reactant": "CS[SiH]1CS[C]C(=N)O1", "reactions_kj_mol": [{"product": "N=C1O[Si@H]2CS[C@@H]1CS2", "reaction_energy": -243, "barrier": 109, "error": 3}, {"product": "CS[Si@H]1CS[C@@H]2N=C2O1", "reaction_energy": -32, "barrier": 143, "error": 3}, {"product": "CS[SiH](O)CS[C]C#N", "reaction_energy": -26, "barrier": 161, "error": 3}, {"product": "CS[Si@H]1OC(=N)[C@@H]2S[C@@H]21", "reaction_energy": -186, "barrier": 165, "error": 3}, {"product": "CS[SiH](CS)OC1=C=N1", "reaction_energy": 138, "barrier": 340, "error": 3}]}

{"reactant": "NC1OCOOC1=O", "reactions_kj_mol": [{"product": "C=O.NC=O.O=C=O", "reaction_energy": -296, "barrier": 166, "error": 9}, {"product": "NC(OC=O)C(=O)O", "reaction_energy": -327, "barrier": 179, "error": 2}, {"product": "O=CO.[NH2+]=CC(=O)[O-]", "reaction_energy": -194, "barrier": 185, "error": 2, "type": "loss of formic acid"}, {"product": "N=CC(=O)OOCO", "reaction_energy": 26, "barrier": 243, "error": 2}, {"product": "N=COCOO[C]O", "reaction_energy": 205, "barrier": 303, "error": 3}]}

{"reactant": "CC(O)(O)C1(O)OCCC1=N", "reactions_kj_mol": [{"product": "CC(=O)C1(O)OCCC1=N.O", "reaction_energy": 53, "barrier": 188, "error": 3, "type": "loss of water"}, {"product": "CC(O)(O)C(=O)C(=N)CCO", "reaction_energy": 33, "barrier": 198, "error": 3}, {"product": "CC(=O)O.N=C([C]O)CCO", "reaction_energy": 248, "barrier": 261, "error": 3, "type": "loss of acetic acid"}, {"product": "C[C@]1(O)O[C@@]2(N)CCO[C@]21O", "reaction_energy": 22, "barrier": 267, "error": 3}, {"product": "CC(O)(O)[C@]12OCC[C@@]1(N)O2", "reaction_energy": 59, "barrier": 284, "error": 3}, {"product": "CC(O)(O)C1(O)OCC=C1N", "reaction_energy": 4, "barrier": 330, "error": 3, "type": "[1,3] hydrogen shift"}, {"product": "C=CC(=N)C(O)(O)C(C)(O)O", "reaction_energy": 27, "barrier": 354, "error": 3}]}

{"reactant": "BrCc1c[nH]o[nH]s1.C/C(S)=C\\Cl", "reactions_kj_mol": [{"product": "CC(=S)[C@H](Cl)[C@@]1(CBr)CNONS1", "reaction_energy": -93, "barrier": 125, "error": 4, "type": "addition"}]}

{"reactant": "C=C(/N=C/O)C(F)F", "reactions_kj_mol": [{"product": "C=C(NC=O)C(F)F", "reaction_energy": -46, "barrier": 156, "error": 2, "type": "[1,3] hydrogen shift"}, {"product": "OC1CC(C(F)F)=N1", "reaction_energy": 65, "barrier": 166, "error": 2, "type": "ring closure (ring of 4)"}, {"product": "O[C@H](F)/N=C1/C[C@@H]1F", "reaction_energy": 142, "barrier": 302, "error": 2}]}

{"reactant": "C[C@H]1O[C@H]1OBr.O=BCN=C=O", "reactions_kj_mol": [{"product": "C[C@H]1OB(CN=C=O)O[C@H]1OBr", "reaction_energy": -286, "barrier": 16, "error": 4}, {"product": "C/C=C(\\OBr)OB(O)CN=C=O", "reaction_energy": -246, "barrier": 85, "error": 4}, {"product": "C[C@@H]1[C@H](OBr)OC(=O)N1CB=O", "reaction_energy": -198, "barrier": 198, "error": 4}]}